Computed reactions, easiest found (electronic energies, gas phase; relative to separate molecules; products apart, ions in contact; closed-shell steps only; machine-learned potential)

product, barrier, reaction energy (kcal/mol)

**C=C1B(C)CC1SCC**
C=CC(=C)B(C)SCC	27.1 ± 0.7	-29.2 ± 0.6
C=C(BC)C(=C)SCC	45.8 ± 0.6	0.3 ± 0.6
C=C.C=C1B(C)CC1S	76.2 ± 2.1	25.9 ± 0.6

**C1=NCC2=NC1OC2**
C#N.C=C1COC=N1	14.8 ± 0.6	-34.8 ± 0.6
C1=NCC2(CO2)N=C1	30.5 ± 0.6	-26.1 ± 0.6
C1=NC=C2COC1N2	50.9 ± 0.6	5.7 ± 0.6

**N=C=CPN.N=CC[SiH2]O**
N=CC(N/C=C/[SiH2]O)PN	50.7 ± 0.7	-19.0 ± 0.7
N=CC[SiH](O)C(=N)CPN	69.1 ± 0.7	-32.7 ± 0.7

**C=CO[C@@H](F)O[C@H]1CO1**
C=CO[C]F.O=CCO	58.2 ± 0.6	36.7 ± 0.6
C=COC(F)OC(C)=O	60.0 ± 2.1	-42.1 ± 0.6
C=COC(F)OCC=O	61.0 ± 2.1	-17.2 ± 0.6
O=CCC1CO1.O=CF	72.3 ± 0.6	-8.2 ± 0.6

**C=C(NC)C(F)C(C)=O**
C/N=C1\C[C@@](C)(O)[C@@H]1F	52.8 ± 0.6	13.9 ± 0.6
C=C1[C@@H](F)[C@](C)(O)N1C	54.5 ± 0.6	12.2 ± 0.6
C/N=C(/C)C(F)C(C)=O	67.7 ± 0.6	0.9 ± 0.6
C=C(O)C(F)C(=C)NC	76.1 ± 0.7	12.4 ± 0.6

**C=CC1=C=C(F)C(Cl)CO1**
C=CC#C/C(F)=C\Cl.C=O	43.6 ± 0.8	13.4 ± 0.8
C=CC(=O)C#CF.C=CCl	50.4 ± 0.7	23.4 ± 0.7
C=Cc1cc(F)cc[o+]1.[Cl-]	55.4 ± 2.1	-19.8 ± 0.7
C=CC=C=C(F)C(Cl)C=O	68.7 ± 0.7	-12.8 ± 0.8
C=CC1=C2[C@@H](F)[C@]2(Cl)CO1	69.8 ± 0.7	8.6 ± 0.7
CC=C=C=C(F)C(Cl)C=O	70.1 ± 0.9	-6.7 ± 0.8
C=CC1=CC(F)=CC(Cl)O1	75.6 ± 0.8	-46.2 ± 0.7
FC/C=C1\C#CC(Cl)CO1	89.2 ± 0.8	19.7 ± 0.7

**CC[C@@H](Br)[C@H]1B2C[C@@H]21**
Br.CC/C=C1\B2CC21	50.0 ± 2.1	18.1 ± 0.6

**C#CN/C=N/C.COC(C)=S**
C=C(OC)S/C=C/N/C=N/C	35.9 ± 0.8	-25.1 ± 0.8
C=C(N/C=N/C)SC(=C)OC	39.6 ± 0.8	-25.3 ± 0.8
C#CN(/C=N/C)C(C)(S)OC	41.7 ± 0.8	0.2 ± 0.8
C#CN[C@@H](N=C)[C@@](C)(S)OC	42.7 ± 0.8	1.1 ± 0.8

**CC[C@@](C)(CS)[C@@H]1C[C@H]1Cl**
CCC(C)(/C=C/CCl)CS	71.2 ± 2.1	-7.7 ± 0.7
C=C(CCl)C(C)(CC)CS	75.1 ± 0.7	-5.0 ± 0.7
C=S.CC[C@H](C)[C@@H]1C[C@H]1Cl	79.4 ± 0.7	26.7 ± 0.7
CCC(C)(CS)C1C=C1.Cl	81.0 ± 0.7	42.4 ± 0.7

**CC1=NSC(C)N1**
C=CN/C(C)=N\S	47.7 ± 0.5	23.7 ± 0.5
CC=S=NC(C)=N	48.0 ± 0.5	35.8 ± 0.5
C/C=[NH+]\C(C)=N/[S-]	51.0 ± 0.5	41.7 ± 0.5
C/C=N/C(C)=N\S	51.8 ± 0.5	19.0 ± 0.5
CC1=N[SH+]C(C)[N-]1	54.2 ± 0.5	31.1 ± 0.5
C=C1NSC(C)N1	72.1 ± 0.5	20.2 ± 0.5
C.Cc1ncsn1	78.5 ± 2.1	-2.3 ± 0.5
Cc1nsc(C)n1.[H][H]	85.3 ± 2.1	8.0 ± 0.5

**C1CN2CC2N1**
C=NC[CH-][NH+]=C	38.8 ± 0.4	31.2 ± 0.4
CC1=NCCN1	55.2 ± 2.0	-31.8 ± 0.4
CC1N=CCN1	64.2 ± 0.5	-22.2 ± 0.4
[CH-]1C2[NH2+]CCN12	72.5 ± 0.4	68.9 ± 0.4
C1=NCCNC1	77.9 ± 0.4	-16.1 ± 0.4
[CH-]1C[NH2+]C2CN12	85.9 ± 0.4	78.9 ± 0.4

**C/C(N)=C/C=O.CC1CP1NN**
C[C@@](N)(/C=C\O)[C@]1(C)CP1NN	54.8 ± 0.9	3.7 ± 0.8
C[C@@H]1[C@@H]([C@@](C)(N)/C=C\O)P1NN	56.0 ± 0.8	-1.0 ± 0.8
C[C@@](N)(/C=C\O)C[C@H]1CP1NN	58.7 ± 0.8	0.4 ± 0.8
C[C@@H](N)/C=C\O[C@]1(C)CP1NN	75.8 ± 0.9	11.3 ± 0.8